Calculated reactions (electronic energies, gas phase; closed-shell steps only; machine-learned potential, ±0.7 kcal/mol)

Start: N=C1OCCC1CC(=O)F

| product | barrier (kcal/mol) |
|---|---|
| O[C@]1(F)C[C@H]2CCOC2=N1 | 59 |
| OC1(F)CC2=C(N1)OCC2 | 59 |
| F.N=C1OCCC1C=C=O | 68 |
| N=C1O[C@H]2C[C@@H]1C[C@]2(O)F | 95 |
| N#COCCCCC(=O)F | 106 |